Isomers, calculated energies in kcal/mol (gas phase, no zero-point energy; best shapes found; ±0.5 kcal/mol)

| isomer | energy |
|---|---|
| CO/C(C=O)=C/C=O | 0 |
| C=C(OC)C(=O)C=O | 4 |
| CO/C(C=C=O)=C/O | 12 |
| C=C(O)C(=C=O)OC | 19 |
| COC1(C=O)CC1=O | 27 |

| isomer | energy |
|---|---|
| C=C1CC(=NC)C1 | 0 |
| C=C1C=C(NC)C1 | 0 |
| C=N[C@@]12C[C@@]1(C)C2 | 19 |